Isomers by computed energy, kcal/mol (gas phase, no zero-point energy; best shapes found; ±0.7 kcal/mol)

| isomer | energy |
|---|---|
| CC1CC=C(C(F)F)CC1 | 0.0 |
| C=C1[C@H](C)CC[C@H]1C(F)F | 5.1 |
| FC(F)C1CC=CCCC1 | 6.3 |
| FC(F)C1=CCCCCC1 | 6.7 |
| FC(F)C1C=CCCCC1 | 7.0 |
| C=CCCC(C=C)C(F)F | 26.6 |

| isomer | energy |
|---|---|
| FC1(Cl)C=CCC1 | 0.0 |
| FC1C=C(Cl)CC1 | 1.1 |
| FC1=CC(Cl)CC1 | 1.6 |
| F[C@]12CC[C@H]1[C@H]2Cl | 33.8 |
| F[C@]1(Cl)[C@H]2CC[C@H]21 | 36.1 |

| isomer | energy |
|---|---|
| CC(=N)[C@]1(F)OC=N[Si@@H]1C | 0.0 |
| C[SiH2]C1(F)OC(=N)N=C1C | 12.1 |
| C[SiH2]C(F)(OC#N)C(C)=N | 38.1 |
| C[SiH2]/C(F)=C(/C)NN=C=O | 48.1 |

| isomer | energy |
|---|---|
| CC=C=C1C=CC(C)=C1C | 0.0 |
| C/C=C1\C2=C(C)C(C)=CC21 | 37.1 |
| C=CC1=C2[C@H](C)C(C)=C[C@@H]12 | 41.9 |
| CC1=C(C)[C@H]2[C@H]3C1=C3[C@H]2C | 78.5 |

| isomer | energy |
|---|---|
| CC(=O)NCCC(Br)C(N)=O | 0.0 |
| CC(=O)NCCC(Br)C(=N)O | 11.1 |
| CC(=O)NCC/C(Br)=C(/N)O | 16.9 |
| C=C(O)NCCC(Br)C(N)=O | 22.4 |

| isomer | energy |
|---|---|
| C1=COCSC1 | 0.0 |
| C=C1CSCO1 | 1.0 |
| C=C=CSCO | 25.9 |
| C#CCSCO | 27.3 |